Calculated reactions (electronic energies, gas phase; relative to separate molecules)

From SCC1C=C(Cl)O1

| product | barrier (kJ/mol) | kind |
|---|---|---|
| O=C(Cl)/C=C/CS | 99 ± 2 | ring opening |
| O=C(Cl)/C=C\CS | 108 ± 2 | ring opening |
| Cl[C@@]12C[C@@H](CS1)O2 | 168 ± 2 |  |
| C=S.ClC1C=CO1 | 234 ± 2 |  |

---

From CC/C(C)=C(/C)C(C)(C)S

| product | barrier (kJ/mol) | kind |
|---|---|---|
| CC[C@@H](C)[C@]1(C)SC1(C)C | 218 ± 3 |  |
| C.C/C=C(C)\C(C)=C(\C)S | 362 ± 9 | loss of methane |

---

From C=CN(C(=C)C=O)C(C)C

| product | barrier (kJ/mol) | kind |
|---|---|---|
| CC(C)[N+]1=CCC/C1=C/[O-] | 145 ± 3 | ring closure (ring of 5) |
| C=C(C=O)/N=C\C.C=CC | 265 ± 3 | loss of propene |
| C=CN1/C(=C/O)CCC1C | 359 ± 4 |  |

---

From CC1=C2PC12C.C[C@@]1(P)N[C@H]1N

| product | barrier (kJ/mol) | kind |
|---|---|---|
| CC1=C(C)[C@H](P[C@]2(C)N[C@H]2N)P1 | 48 ± 4 |  |

---

From CC[C@@]1(S)CN[C@H]1F

| product | barrier (kJ/mol) | kind |
|---|---|---|
| CCC1(S)C=NC1.F | 193 ± 2 | loss of hydrogen fluoride |
| CCC(=S)C(F)NC | 285 ± 2 |  |
| CCC(=S)CNCF | 291 ± 2 |  |
| CC[C@@]1(CS)N[C@H]1F | 313 ± 2 |  |

---

From NCN/C(=C/O)CCF

| product | barrier (kJ/mol) | kind |
|---|---|---|
| [NH3+]C[N-]/C(=C/O)CCF | 217 ± 3 | [1,3] hydrogen shift |
| C=N.N/C(=C/O)CCF | 252 ± 3 |  |